Easiest reactions found, calculated (electronic energies, gas phase; reactants and products apart; closed-shell steps only)

**NC1=C(F)CC1.O=C1C(=O)N1O**
1. O=C1N(O)C1(O)NC1=C(F)CC1; activation energy 34.9 ± 0.9 kcal/mol   energy change -8.7 ± 0.8 kcal/mol  (addition)

---

**C/C=C(\N)C(=O)C(C)(N)F**
1. C/C=C(\N)C(=O)C(C)=N.F; activation energy 41.4 ± 0.7 kcal/mol   energy change 14.7 ± 0.7 kcal/mol  (loss of hydrogen fluoride)
2. C/C=C(\N)[C@]1(O)N[C@]1(C)F; activation energy 63.0 ± 0.7 kcal/mol   energy change 25.5 ± 0.7 kcal/mol

---

**C/C=C(\Cl)CN.S=C1N=C=CO1**
1. C[C@H]1C2=NC(=S)O[C@H]2[C@]1(Cl)CN; activation energy -2.3 ± 2.2 kcal/mol   energy change -70.0 ± 2.2 kcal/mol  ([2+2] cycloaddition)
2. C=C/C(Cl)=C/N.Sc1ncco1; activation energy 1.9 ± 2.3 kcal/mol   energy change -72.4 ± 2.2 kcal/mol

---

**C=CC[BH-](C=O)[N+]1=CCNC1=S**
1. C=CCB(CO)n1cc[nH]c1=S; activation energy 29.9 ± 0.9 kcal/mol   energy change -32.4 ± 0.8 kcal/mol

---

**CC1=C(O)SN/C1=C\Cl**
1. CC1=C(O)SC(Cl)C1=N; activation energy 43.8 ± 2.1 kcal/mol   energy change -15.6 ± 0.6 kcal/mol  ([1,3] shift of a group)
2. CC(=C=O)/C(=C/Cl)NS; activation energy 58.9 ± 0.7 kcal/mol   energy change 13.1 ± 0.7 kcal/mol
3. Cc1c(CCl)[nH]sc1=O; activation energy 93.3 ± 0.7 kcal/mol   energy change -25.3 ± 0.6 kcal/mol  ([1,5] hydrogen shift)

---

**CON(C)n1cc(C)[nH]c1=O**
1. CON(C)n1cc(C)nc1O; activation energy 52.4 ± 0.8 kcal/mol   energy change 9.4 ± 0.8 kcal/mol  ([1,3] hydrogen shift)
2. CON(C)/N=C/C(C)N=C=O; activation energy 64.9 ± 0.8 kcal/mol   energy change 13.8 ± 0.8 kcal/mol
3. CON(C)N/C=C(/C)N=C=O; activation energy 84.9 ± 0.8 kcal/mol   energy change 16.6 ± 0.8 kcal/mol

---

**C=C1C=NNC=C1O**
1. Cc1cn[nH+]cc1[O-]; activation energy 28.3 ± 0.6 kcal/mol   energy change -13.4 ± 0.6 kcal/mol  ([1,4] hydrogen shift)
2. Cc1cnncc1O; activation energy 81.8 ± 0.6 kcal/mol   energy change -15.8 ± 0.6 kcal/mol  ([1,5] hydrogen shift)
3. C=C1[C]NNC=C1O; activation energy 84.0 ± 0.6 kcal/mol   energy change 46.0 ± 0.6 kcal/mol  ([1,2] hydrogen shift)

---

**C/C(S)=C/C(C)(C)ON**
1. CC(C)=CC(C)S.N=O; activation energy 50.2 ± 0.7 kcal/mol   energy change 29.4 ± 0.6 kcal/mol
2. C=C(C)/C=C(/C)S.NO; activation energy 63.7 ± 0.6 kcal/mol   energy change 18.0 ± 0.6 kcal/mol
3. C.CC(=S)/C=C(/C)ON; activation energy 64.4 ± 0.6 kcal/mol   energy change 14.6 ± 0.6 kcal/mol  (loss of methane)
4. C.CC(=S)/C=C(\C)ON; activation energy 68.1 ± 0.6 kcal/mol   energy change 15.2 ± 0.6 kcal/mol  (loss of methane)
5. C.CC(C)(C=C=S)ON; activation energy 102.2 ± 0.6 kcal/mol   energy change 22.4 ± 0.6 kcal/mol  (loss of methane)